Partners for C=C/C=C/Cl: lowest calculated barriers found (gas phase, electronic energies; relative to separate molecules; ±1.8 kJ/mol)

| partner | products | barrier (kJ/mol) | reaction energy (kJ/mol) |
|---|---|---|---|
| furan | Cl/C=C/[C@@H]1C[C@@H]2C=C[C@H]1O2 | 99 | -40 |
| silane | C/C=C\C([SiH3])Cl | 137 | -113 |
| hydrogen sulfide | C/C=C\C(S)Cl | 142 | -68 |
| ammonia | NC/C=C\CCl | 172 | -41 |